Isomers by computed energy, eV (electronic energies, gas phase; best shapes found; ±0.03 eV)

C/C=C(\C=C=O)C(=O)Br < C=CC(=C=CO)C(=O)Br < C/C=C(\C#CO)C(=O)Br < C=C/C(C#CO)=C(\O)Br < C[C@H]1C2=C=C(O)O[C@]21Br
0.00, 1.24, 1.39, 2.20, 4.24

BOC(C)(CC(C)=O)SC < CBO/C(=C\C(C)O)SC < C[BH2-]O/C(CC(C)=O)=[S+]\C
0.00, 0.14, 0.88